Computed reactions, easiest found (gas phase, electronic energies; reactants and products apart; closed-shell steps only)

# OC[Si]1(Br)C=CSC1

| product | reaction energy (kJ/mol) | barrier (kJ/mol) |
|---|---|---|
| O[Si]1(Br)CC=CSC1 | -163 ± 2 | 242 ± 3 |
| Br[Si]1=CCSC1.C=O | +232 ± 2 | 271 ± 2 |
| Br.OC[si]1ccsc1 | +281 ± 2 | 291 ± 2 |
| Br[Si@@]12CO[C@@H]1CSC2 | +70 ± 2 | 327 ± 2 |

* * *

# FC1=COC([SiH3])[SiH2]1

| product | reaction energy (kJ/mol) | barrier (kJ/mol) |
|---|---|---|
| FC1=CO[SiH2]C[SiH2]1 | -221 ± 2 | 230 ± 2 |
| F[C@@H]1[SiH2][C@@H]2O[C@H]1[SiH2]2 | +24 ± 2 | 276 ± 9 |
| O/C=C(/F)[SiH2]C=[SiH2] | +56 ± 2 | 281 ± 2 |
| O=C/C(F)=[SiH]\C[SiH3] | +19 ± 2 | 281 ± 2 |

* * *

# CC1(N)NC2=C1C2

| product | reaction energy (kJ/mol) | barrier (kJ/mol) |
|---|---|---|
| C=C1[C]NC1(C)N | -166 ± 2 | 19 ± 2 |
| C/C(N)=C1\CC1=N | -253 ± 2 | 25 ± 2 |
| C/C(N)=C1/CC1=N | -254 ± 2 | 40 ± 2 |

* * *

# C=C(CC)SNC

| product | reaction energy (kJ/mol) | barrier (kJ/mol) |
|---|---|---|
| C=N.CCC(C)=S | +34 ± 2 | 175 ± 2 |
| CCC(=S)CNC | -25 ± 2 | 266 ± 9 |
| CCC1(C)CNS1 | +8 ± 2 | 438 ± 2 |

* * *

# C=C=C(OC)C(=O)O

| product | reaction energy (kJ/mol) | barrier (kJ/mol) |
|---|---|---|
| C=CC1(OC)OC1=O | +28 ± 1 | 170 ± 1 |
| C=O.CC#CC(=O)O | +42 ± 1 | 225 ± 1 |
| C#CC(OC)=C(O)O | +98 ± 1 | 234 ± 2 |
| C=C(C)C(=O)C(=O)O | -152 ± 1 | 295 ± 1 |

* * *

# F/C=C\C1CS1

| product | reaction energy (kJ/mol) | barrier (kJ/mol) |
|---|---|---|
| FC1C=CCS1 | -81 ± 2 | 201 ± 9 |
| FC=C=CCS | +73 ± 2 | 215 ± 2 |
| C=C(S)/C=C\F | +2 ± 2 | 252 ± 9 |
| F/C=C\CC=S | +4 ± 2 | 267 ± 9 |
| F/C=C\[C-]1C[SH+]1 | +249 ± 2 | 280 ± 2 |
| FC/C=C\C=S | -3 ± 2 | 323 ± 9 |

* * *

# CN1CCCOCC1

| product | reaction energy (kJ/mol) | barrier (kJ/mol) |
|---|---|---|
| C[NH+]1C[CH-]OCCC1 | +279 ± 2 | 285 ± 2 |
| C=CCN(C)CCO | +30 ± 2 | 293 ± 2 |
| C=CCOCCNC | +62 ± 2 | 330 ± 2 |
| CCC/[N+](C)=C\C[O-] | +152 ± 2 | 339 ± 2 |
| C=NCCOCCC | +24 ± 2 | 414 ± 2 |

* * *

# CC(C)/N=C1/O[SiH2]1

| product | reaction energy (kJ/mol) | barrier (kJ/mol) |
|---|---|---|
| CC(C)=NC(=O)[SiH3] | -20 ± 2 | 168 ± 2 |
| C/C=N\C(=O)[SiH2]C | -43 ± 2 | 227 ± 2 |

* * *

# C=CC[SiH3].OC1=NCC1

| product | reaction energy (kJ/mol) | barrier (kJ/mol) |
|---|---|---|
| CC(C[SiH3])N1CCC1=O | -169 ± 3 | 119 ± 3 |
| C=CC.[SiH3]OC1=NCC1 | -92 ± 3 | 158 ± 3 |
| OC1(CCC[SiH3])CC=N1 | -65 ± 3 | 172 ± 3 |
| C[C@@H](C[SiH3])[C@@]1(O)CC=N1 | -74 ± 3 | 174 ± 3 |
| C=CC[SiH2]N1CCC1O | -133 ± 3 | 187 ± 3 |
| OC1=CCN1CCC[SiH3] | -12 ± 3 | 188 ± 3 |
| C=CC[SiH3].O=C1CCN1 | -66 ± 3 | 204 ± 3 |
| [SiH3]CCCOC1=NCC1 | -64 ± 3 | 218 ± 3 |

* * *

# C[C@@H](O)[C@@](C)(N)CCl

| product | reaction energy (kJ/mol) | barrier (kJ/mol) |
|---|---|---|
| C[C@@H](O)[C@@](C)([NH3+])[CH-]Cl | +239 ± 2 | 267 ± 2 |
| C=CC(C)(N)CCl.O | +71 ± 2 | 303 ± 2 |
| C=C(CCl)C(C)O.N | +83 ± 2 | 345 ± 2 |
| CC(N)CCl.CC=O | +71 ± 2 | 390 ± 2 |
| CC(=N)C(C)O.CCl | +71 ± 2 | 429 ± 2 |

* * *

# C=C(C=S)ONN

| product | reaction energy (kJ/mol) | barrier (kJ/mol) |
|---|---|---|
| CC(=O)C=S.N=N | -89 ± 2 | 59 ± 2 |
| NNCC(=O)C=S | -143 ± 2 | 104 ± 9 |
| C=C=CS.NN=O | +68 ± 2 | 181 ± 2 |

* * *

# FN1OSOC2=C1ON2.O=C(O)C1CO1

| product | reaction energy (kJ/mol) | barrier (kJ/mol) |
|---|---|---|
| OC(O)([C@@H]1CO1)[C@]12ON=C1OSON2F | -106 ± 4 | 77 ± 4 |
| O=C(O[C@@]12ON[C@@H]1OSON2F)[C@H]1CO1 | -168 ± 4 | 108 ± 4 |